Easiest reactions found, calculated (electronic energies, gas phase; products apart; closed-shell steps only)

O=C(Cc1ccc(Cl)cc1)O/N=C/CCl

| product | barrier (kcal/mol) | reaction energy (kcal/mol) | kind |
|---|---|---|---|
| N#CCCl.O=C(O)Cc1ccc(Cl)cc1 | 38 ± 1 | -30 ± 1 |  |


NCCC(F)c1cccs1

| product | barrier (kcal/mol) | reaction energy (kcal/mol) | kind |
|---|---|---|---|
| F.NC/C=C/c1cccs1 | 56 ± 1 | +10 ± 1 | loss of hydrogen fluoride |
| F[C@@H]1CCN[C@@]12CC=CS2 | 66 ± 1 | +7 ± 1 |  |
| F[C@@H]1CCN[C@H]2C=CS[C@H]12 | 69 ± 1 | +7 ± 1 |  |
| N[C@@H]1C[C@@H](F)[C@@]12CC=CS2 | 72 ± 2 | +19 ± 1 |  |
| F[C@@H]1CCN[C@]12CC=CS2 | 79 ± 1 | +5 ± 1 |  |
| NC[C@@H]1[C@@H](F)[C@]12C=CCS2 | 87 ± 1 | +32 ± 1 |  |
| NCC/C(F)=C1\C=CCS1 | 96 ± 1 | +15 ± 1 | [1,5] hydrogen shift |
| NCC/C(F)=C\C=C/C=S | 97 ± 1 | +30 ± 1 |  |
| C=N.CC(F)c1cccs1 | 106 ± 1 | +21 ± 1 |  |